[1,2] shift of a group, calculated (gas phase, no zero-point energy; closed-shell steps only)

barrier, reaction energy in kJ/mol
- C=CC1NOCCO1 → C=CC1OCC[NH+]1[O-]: 261 ± 9, +62 ± 2
- C=C1OC(Cl)=C1F → C=C1O[C]C1(F)Cl: 249 ± 2, +145 ± 2
- C[C@H]1NS[C@@H](F)SC1=O → CC1C(=O)SC(F)[NH+]1[S-]: 245 ± 9, +57 ± 3
- N[C@H]1CC[C@@]1(F)N=O → NC1CCC(F)=[N+]1[O-]: 97 ± 2, -98 ± 2
- CC(=[NH2+])[B-]1(O)COC1 → CC1(N)COCB1O: 18 ± 2, -129 ± 2
- CPON(C)C(S)CN → CN(C(S)CN)[PH](C)=O: 143 ± 9, -259 ± 3
- C=CC(C)(C)C#CN → C=C/C(C)=C(/C)[C]N: 296 ± 3, +45 ± 2
- CNS[C@H](C)[Si@H](C)O → CC([NH+](C)[S-])[SiH](C)O: 290 ± 2, +48 ± 2
- C/N=C(/C)N1[C]C(O)=CC1 → C/N=C(/C)C1=NCC=C1O: 161 ± 3, -140 ± 3
- N#CCC(=O)[O-] → [C-]#[N+]CC(=O)[O-]: 262 ± 2, +98 ± 2